Computed reactions, easiest found (electronic energies, gas phase; reactants and products apart; closed-shell steps only)

Start: CCC1(C)NCCC1=O

| product | barrier (eV) | reaction energy (eV) | kind |
|---|---|---|---|
| CCC1(C)[NH2+]CC=C1[O-] | 2.51 ± 0.03 | 1.54 ± 0.03 | hydrogen shift |
| C=C.CC1=C(O)CCN1 | 2.65 ± 0.03 | 1.73 ± 0.03 | loss of ethylene |
| C/C=C(\C)NCCC=O | 3.19 ± 0.03 | 0.90 ± 0.03 |  |
| CCC1(C)NCC=C1O | 3.34 ± 0.03 | 0.52 ± 0.03 | [1,3] hydrogen shift |
| C=C(CC)NCCC=O | 3.65 ± 0.03 | 0.80 ± 0.03 |  |
| CC[C@]1(C)N2CC[C@]21O | 3.77 ± 0.03 | 1.78 ± 0.03 |  |

Start: C/N=N/C(=C=O)CN

| product | barrier (eV) | reaction energy (eV) | kind |
|---|---|---|---|
| CN1N=C(CN)C1=O | 0.82 ± 0.02 | -0.12 ± 0.02 | ring closure (ring of 4) |
| C=N.CNN=C=C=O | 1.99 ± 0.02 | 1.69 ± 0.03 |  |
| C/N=N/C1CNC1=O | 2.82 ± 0.03 | -0.53 ± 0.02 |  |
| C=NNC(=C=O)CN | 2.98 ± 0.02 | 0.38 ± 0.02 | [1,3] hydrogen shift |

Start: C=CC(C)(C)C(O)C=N

| product | barrier (eV) | reaction energy (eV) | kind |
|---|---|---|---|
| CC=C(C)C.N=CC=O | 1.87 ± 0.03 | 0.70 ± 0.03 |  |
| CC1(C)CCNC=C1O | 3.02 ± 0.03 | -0.54 ± 0.03 |  |
| C[C@H]1O[C@H](C=N)C1(C)C | 3.10 ± 0.03 | 0.23 ± 0.03 |  |
| C=CC(C)(C)/C(O)=C\N | 3.30 ± 0.03 | 0.27 ± 0.03 | [1,3] hydrogen shift |
| CC1(C)CCOC1C=N | 3.54 ± 0.03 | -0.32 ± 0.03 |  |
| C=CC(C)C.N=CC=O | 4.00 ± 0.03 | 0.83 ± 0.03 |  |
| C=CC(C)(C)C=O.C=N | 4.15 ± 0.03 | 0.90 ± 0.03 |  |

Start: NC[C@H]1CC[C@H](CCO)C[SiH2]1

| product | barrier (eV) | reaction energy (eV) | kind |
|---|---|---|---|
| C=C1CCC(CCO)C[SiH2]1.N | 3.01 ± 0.03 | 0.52 ± 0.03 | loss of ammonia |
| CC[C@H]1CC[C@H](CN)[Si@@H](O)C1 | 3.56 ± 0.04 | -1.92 ± 0.03 |  |

Start: C/C(=C/F)N=N.O=c1socc1F

| product | barrier (eV) | reaction energy (eV) | kind |
|---|---|---|---|
| CC1=NN[C@]2(O[C@@H]1F)SOC=C2F | 1.46 ± 0.04 | -0.83 ± 0.04 | [4+2] cycloaddition |
| C=C(N=N)[C@H](F)[C@@]1(O)SOC=C1F | 2.07 ± 0.04 | -0.03 ± 0.04 | addition |

Start: CON1C=CN=CC1

| product | barrier (eV) | reaction energy (eV) | kind |
|---|---|---|---|
| C1=NCC=NC1.C=O | 1.24 ± 0.03 | -0.99 ± 0.02 | loss of formaldehyde |
| C=C/N=C\C=N\OC | 2.35 ± 0.09 | 0.17 ± 0.02 | ring opening |
| C1=NC2CON(C1)C2 | 2.62 ± 0.02 | -0.63 ± 0.03 |  |

Start: C[C@H]1CC(=O)[C@@]1(O)Cl

| product | barrier (eV) | reaction energy (eV) | kind |
|---|---|---|---|
| CC1CC(=O)C1=O.Cl | 1.63 ± 0.02 | 0.53 ± 0.02 | loss of hydrogen chloride |
| C[C@H]1C[C@@]1(O)C(=O)Cl | 1.74 ± 0.03 | 0.01 ± 0.02 |  |
| C/C=C(/O)Cl.C=C=O | 2.25 ± 0.02 | 1.09 ± 0.02 | retro-[2+2] cycloaddition |
| C=CC/C(O)=C(\O)Cl | 2.38 ± 0.02 | 0.57 ± 0.02 |  |
| CCCC(=O)C(=O)Cl | 3.35 ± 0.02 | -0.56 ± 0.02 |  |

Start: N#Cc1ccc(C2CCN=N2)cc1

| product | barrier (eV) | reaction energy (eV) | kind |
|---|---|---|---|
| N#Cc1ccc(C2CC=[NH+][N-]2)cc1 | 2.91 ± 0.04 | 0.92 ± 0.04 | [1,2] hydrogen shift |